Lowest calculated barriers found (gas phase, no zero-point energy; reactants and products apart)

reaction, barrier, reaction energy (kJ/mol)
F.N#COC(F)(F)F >> N=C(F)OC(F)(F)F  182 ± 2  -91 ± 2
F.N#COC(F)(F)F >> N#CF.OC(F)(F)F  289 ± 2  14 ± 2
F.N#COC(F)(F)F >> FC(F)(F)F.N#CO  294 ± 2  -32 ± 2
F.N#COC(F)(F)F >> F/N=C/OC(F)(F)F  369 ± 2  128 ± 2
F.N#Cc1ccc(F)cc1 >> N=C(F)c1ccc(F)cc1  194 ± 3  -22 ± 3
F.N#Cc1ccc(F)cc1 >> N#CC1=CCC(F)(F)C=C1  259 ± 3  54 ± 3
F.N#Cc1ccc(F)cc1 >> N#CC1=CC=C(F)CC1F  267 ± 3  82 ± 3
F.N#Cc1ccc(F)cc1 >> N#CC1(F)C=CC(F)=CC1  298 ± 3  115 ± 3
F.N#Cc1ccc(F)cc1 >> F/N=C/c1ccc(F)cc1  378 ± 3  178 ± 3
F.N#CN >> N=C(N)F  167 ± 1  -61 ± 1
F.N#CN >> N.N#CF  207 ± 1  99 ± 1
F.N#CN >> N/C=N/F  365 ± 1  154 ± 1
CC(C)(C)C#N.F >> CC(C)(C)C(=N)F  186 ± 2  -14 ± 2
CC(C)(C)C#N.F >> CC(C)(C)/C=N/F  377 ± 2  186 ± 2
CC(C)(C)C#N.F >> CC(C)(C#N)CF.[H][H]  476 ± 2  108 ± 2
F.N#CCc1ccccc1 >> N=C(F)Cc1ccccc1  195 ± 3  -17 ± 3
F.N#CCc1ccccc1 >> N#CCC1(F)C=CC=CC1  254 ± 3  80 ± 3
F.N#CCc1ccccc1 >> N#CCC1=CC=CCC1F  260 ± 3  83 ± 3
F.N#CCc1ccccc1 >> N#CCC1=CC(F)CC=C1  263 ± 3  84 ± 3
F.N#CCc1ccccc1 >> N#CCC1=CCC(F)C=C1  266 ± 3  85 ± 3
F.N#CCc1ccccc1 >> N#CC[C@@H]1C=CC=C[C@H]1F  269 ± 3  90 ± 3
F.N#CCc1ccccc1 >> N#CC[C@H]1C=C[C@H](F)C=C1  300 ± 3  95 ± 3
CC(=O)NC#N.F >> CC(O)(F)NC#N  147 ± 2  0 ± 2
CC(=O)NC#N.F >> CC(=O)F.N#CN  172 ± 2  13 ± 2
CC(=O)NC#N.F >> CC(=O)NC(=N)F  190 ± 2  -58 ± 2